Calculated relative energies of isomers, kcal/mol (electronic energies, gas phase; best shapes found; ±0.5 kcal/mol)

| isomer | energy |
|---|---|
| CC(=O)O[Si](C)(N)O | 0.0 |
| CC(=O)NO[SiH](C)O | 74.1 |
| CC(=O)O[SiH](C)ON | 78.2 |
| C[Si@@H]1ON[C@](C)(O)O1 | 88.1 |

---

| isomer | energy |
|---|---|
| C=CC(=N)Cl | 0.0 |
| N=C=CCCl | 13.6 |
| ClC1=CCN1 | 24.5 |
| C=C/C=N\Cl | 26.2 |
| CC1N=C1Cl | 28.5 |

---

| isomer | energy |
|---|---|
| OC1C=CC(F)=C1 | 0.0 |
| C=C/C(F)=C\C=O | 0.7 |
| FC1=COC=CC1 | 0.9 |
| OC1C=CC=C1F | 2.3 |
| FC1=CC[C@@H]2O[C@H]12 | 12.8 |
| FC1=C[C@@H]2C[C@H]1O2 | 36.8 |
| FC1=CCC=[O+][CH-]1 | 38.9 |

---

| isomer | energy |
|---|---|
| CC/C(=N/C)C(C)(C)C=O | 0.0 |
| C=C(N(C)C)C(C)(C)C=O | 7.8 |
| C=C(C(C)C)N(C)CC=O | 8.2 |